Calculated reaction energies (electronic energies, gas phase; relative to separate molecules; products apart, ions in contact; closed-shell steps only)

C=C=NNBC.COCC(O)S

| product | reaction energy (kcal/mol) | kind |
|---|---|---|
| C=C/N=[NH+]/BC.COCC(O)[S-] | 27.9 ± 2.2 | hydrogen transfer between molecules |
| CC#[N+]N[BH-](C)SC(O)COC | -1.6 ± 0.8 | addition |

* * *

OCC(=S)C1=NOO1

| product | reaction energy (kcal/mol) | kind |
|---|---|---|
| O=NC12O[S+]1[C-]2CO | -20.5 ± 0.6 |  |
| O/C=C(/S)C1=NOO1 | -2.3 ± 0.6 | [1,3] hydrogen shift |

* * *

CC1=CCC[Si]1(C)C

| product | reaction energy (kcal/mol) | kind |
|---|---|---|
| C.CC1=[Si](C)CC=C1 | 50.4 ± 0.6 | loss of methane |
| C=[Si](C)CC/C=C/C | 47.2 ± 0.6 |  |
| C=[Si](C)/C(C)=C\CC | 45.9 ± 0.6 |  |
| C.C=[Si]1CCC=C1C | 49.7 ± 0.6 | loss of methane |
| C.CC1=CCC=[Si]1C | 50.1 ± 0.6 | loss of methane |
| C[C@@]12CCC[Si@]1(C)C2 | 23.7 ± 0.6 |  |
| C/C=C\C(C)=[Si](C)C | 43.2 ± 0.6 |  |

* * *

[N-]=[N+]=NCC(=O)NCCc1ccccc1

| product | reaction energy (kcal/mol) | kind |
|---|---|---|
| N#N.N=CC(=O)NCCc1ccccc1 | -52.0 ± 1.1 | loss of nitrogen |
| N=N/N=C\C(=O)NCCc1ccccc1 | 14.8 ± 1.1 | [1,4] hydrogen shift |

* * *

C/C=C(\C=O)CCC

| product | reaction energy (kcal/mol) | kind |
|---|---|---|
| C=C/C(=C\O)CCC | 9.1 ± 0.3 | [1,5] hydrogen shift |
| C=C.C=C(C=O)CC | 25.9 ± 0.3 | loss of ethylene |

* * *

CCNN/C=C(/C)N

| product | reaction energy (kcal/mol) | kind |
|---|---|---|
| CC(=N)C=N.CCN | -10.1 ± 0.6 |  |
| C/C(N)=C/NN.C=C | 21.2 ± 0.6 | loss of ethylene |

* * *

CC(=O)C(=O)P.NSC1=CC1=O

| product | reaction energy (kcal/mol) | kind |
|---|---|---|
| CC(=O)C(O)(P)OC1=C=C1SN | 21.7 ± 0.8 | addition |

* * *

COCC(=O)NCBr

| product | reaction energy (kcal/mol) | kind |
|---|---|---|
| Br.C=NC(=O)COC | 32.8 ± 0.6 | loss of hydrogen bromide |
| COC/C(O)=N\CBr | 17.0 ± 0.6 | [1,3] hydrogen shift |
| CO/C=C(/[O-])[NH2+]CBr | 48.6 ± 0.6 | [1,3] hydrogen shift |
| OC1(NCBr)COC1 | 27.4 ± 0.6 |  |
| C.O=CC(=O)NCBr | 2.9 ± 0.6 | loss of methane |
| COC.O=C=NCBr | 23.9 ± 0.6 |  |

* * *

N/C=C(\Cl)Br.[SiH3]C/C=C/S

| product | reaction energy (kcal/mol) | kind |
|---|---|---|
| N[C@@H]([C@H](C=S)C[SiH3])[C@@H](Cl)Br | -21.3 ± 0.7 | addition |
| NC[C@@](Cl)(Br)[C@H](C=S)C[SiH3] | -23.2 ± 0.7 | addition |
| N=C[C@@](Cl)(Br)[C@@H](S)CC[SiH3] | -21.6 ± 0.7 | addition |

* * *

CN1C=NCNC1

| product | reaction energy (kcal/mol) | kind |
|---|---|---|
| C=N.C=N/C=N/C | 38.4 ± 0.5 | retro-[4+2] cycloaddition |
| C=NCN/C=N/C | 12.0 ± 0.5 |  |
| C.C1=NC=NCN1 | 4.3 ± 0.5 | loss of methane |

* * *

CC1(C)C(=O)CCCC1F

| product | reaction energy (kcal/mol) | kind |
|---|---|---|
| CC1(C)C=CCCC1=O.F | 13.8 ± 0.7 | loss of hydrogen fluoride |
| C=CC(F)C(C)(C)C(=C)O | 33.6 ± 0.7 |  |
| C=CCC(F)C(C)(C)C=O | 27.3 ± 0.7 |  |
| CC1(C)[C@@H](F)CC[C@@H]1C=O | 9.2 ± 0.7 |  |

* * *

O=C(CCCl)NC[SiH3]

| product | reaction energy (kcal/mol) | kind |
|---|---|---|
| O/C(CCCl)=N/C[SiH3] | 13.0 ± 0.6 | [1,3] hydrogen shift |
| ClCCC1NC[SiH2]O1 | -16.9 ± 0.6 |  |
| O/C(=C/CCl)NC[SiH3] | 24.3 ± 0.6 | [1,3] hydrogen shift |
| C=CC(=O)NC[SiH3].Cl | 18.9 ± 0.6 | loss of hydrogen chloride |
| C[SiH2]NC(=O)CCCl | -33.1 ± 0.6 |  |
| CCCl.O=C=NC[SiH3] | 18.2 ± 0.6 |  |